Isomers by computed energy, kcal/mol (electronic energies, gas phase; best shapes found; ±0.6 kcal/mol)

C=CC(=S)CCCC  0.0
C/C=C(S)\C=C\CC  1.0
C/C=C(S)\C=C/CC  2.3
C/C=C1/SC1CCC  7.0
CCC[C@H]1C(=S)[C@H]1C  18.3

---

NC1CC[SiH2]C1  0.0
CC[SiH2]/C=C\N  8.9
CC[SiH2]CC=N  9.2

---

CC(=N)C(=O)CC=O  0.0
CC1=NOCCC1=O  26.3
CC1=NOCC=C1O  36.5
C=CC(=O)/C(C)=N\O  37.6
C=CC(=O)C(C)N=O  53.7
CC1=N[OH+]CC=C1[O-]  83.6

---

C/C=C(\C)OCN(C)C=S  0.0
CC1=C(C)SCN(C)CO1  1.4
C=[N+](C)[C@H]([S-])[C@H](C)C(C)=O  12.4

---

C=C/C(F)=C(/Br)C#CBr  0.0
FC1=CCC(Br)=C=C1Br  2.8
FC1=C(Br)C#CCC1Br  19.3
FC1=C(Br)C2=C(Br)CC12  27.1

---

C[C@H]1S[C@]1(O)CC(=O)S  0.0
C[C@H]1S[C@]1(O)CC(O)=S  2.3
C[C@H]1S[C@@]1(C)OC(O)=S  3.8
C[C@H]1S[C@]12C[C@](O)(S)O2  22.9